Calculated reactions (gas phase, no zero-point energy; relative to separate molecules)

From O=CC1CC1.c1ccoc1
  C1=C[C@@H]2O[C@H]1O[C@@H]2C1CC1   barrier 28.6 ± 0.4 kcal/mol
  O=C(C1CC1)C1C=CCO1   barrier 48.1 ± 0.4 kcal/mol
  C1=CC(OC=C2CC2)CO1   barrier 57.6 ± 0.4 kcal/mol
  O=C[C@@H]1CC[C@@H]2OC=C[C@H]12   barrier 65.8 ± 2.0 kcal/mol